Isomers, calculated energies in kJ/mol (electronic energies, gas phase; best shapes found; ±4 kJ/mol)

| isomer | energy |
|---|---|
| CC(=O)NC(O)(C#N)CC(=O)O | 0 |
| C/C(O)=N\C(O)(C#N)CC(=O)O | 64 |
| C=C1NC(O)(CC(=O)O)C(=N)O1 | 68 |
| C/C([O-])=N/C([OH2+])(C#N)CC(=O)O | 220 |